Computed reactions and their energies (gas phase, no zero-point energy; relative to separate molecules; from a machine-learned potential, ±4 kJ/mol)

reactant: FCC1([SH:3])CC1.S/C=C(\Br)[CH:2]=[NH:1]
product: FCC1([S:3][CH:2](/C(Br)=C/S)[NH2:1])CC1
bonds: broken S3–H4; formed N1–H4, C2–S3
reaction energy: -70 kJ/mol

reactant: FCC1([SH:3])CC1.N=C/[C:1](Br)=[CH:2]/S
product: N=C[C@@H:1](Br)[C@H:2](S)[S:3]C1(CF)CC1
bonds: broken S3–H4; formed C1–H4, C2–S3
reaction energy: -68 kJ/mol

reactant: F[CH2:3]C1(S)CC1.S/[CH:2]=C(\Br)C=[NH:1]
product: F[C@@H:3](C1(S)CC1)[C@@H:2](S)/C(Br)=C\[NH2:1]
bonds: broken C3–H4; formed N1–H4, C2–C3
reaction energy: -75 kJ/mol

reactant: FCC1([SH:3])CC1.N=C/[C:1](Br)=[CH:2]/S
product: N=C[C:1](Br)([CH2:2]S)[S:3]C1(CF)CC1
bonds: broken S3–H4; formed C1–S3, C2–H4
reaction energy: -69 kJ/mol